[4+2] cycloaddition, calculated (electronic energies, gas phase; relative to separate molecules)

(barrier, reaction energy; kcal/mol)
C=CC(N)(N)S.S=NC1=C2CC21 | NC(N)(S)[C@@H]1C[C@]23C[C@H]2C3=NS1 | 14.0 ± 2.2 | -82.7 ± 2.2
C/C=C/C1=CN1.C=C(Br)C1=NC1 | C=C(Br)[C@@]12CN1[C@H]1NC1=C[C@H]2C | 14.3 ± 0.8 | -50.3 ± 0.8
CC#C/C=C/O.CCSC1=CS1 | CCS[C@@]12S[C@@H]1C(C)=C=C[C@@H]2O | 14.8 ± 0.9 | -44.0 ± 0.8
C=C1CPC1=C.O=C1NC1CF | FC[C@@H]1N[C@@]12CC1=C(CO2)PC1 | 21.8 ± 0.8 | -31.4 ± 0.8
C#C/N=C/SC.OCC1C=CC1 | CS[C@@H]1N=C=C[C@@H]2[C@@H](CO)C[C@@H]21 | 23.4 ± 0.8 | -29.0 ± 0.9
FC#CC1=CC1.O=C=C(S)C=O | O=C=C(S)[C@@H]1OC(F)=C=C2C[C@H]21 | 25.1 ± 0.8 | -24.0 ± 0.9
C=C1CPC1=C.O=C1NC1CF | FC[C@@H]1N[C@@]12CC1=C(CO2)CP1 | 25.6 ± 0.9 | -31.5 ± 0.8
C=C1C/C1=C\C.C=C=CCCP | CC1C/C(=C/CCP)CC2=C1C2 | 28.3 ± 0.8 | -39.1 ± 0.9
FC#CC1=CC1.O=C=C(S)C=O | O=C[C@@]1(S)C(=O)[C@@H]2CC2=C=C1F | 28.6 ± 0.9 | -38.3 ± 0.8
C=C1OC1=C=O.C=CC(=O)OC | COC1=CCCC2(OC2=C=O)O1 | 31.1 ± 0.5 | -24.8 ± 0.5
C#CCOC=N.C=C(Br)C#CS | N=COCC1=CCC(Br)=C=C1S | 32.0 ± 0.9 | -40.5 ± 0.8
C#CC#CN.O=c1nn[nH][nH]1 | NC1=C=C=COC12N=NNN2 | 49.7 ± 0.8 | 23.5 ± 0.8